Calculated reactions, lowest barriers found (electronic energies, gas phase; reactants and products apart)

**O=C(S)C(Cl)=C=C=S**

| product | barrier (kcal/mol) | reaction energy (kcal/mol) | kind |
|---|---|---|---|
| O=C([S-])/C(Cl)=C/C#[S+] | 18.7 ± 0.6 | 18.2 ± 2.1 | [1,4] hydrogen shift |
| OC(=S)C(Cl)=C=C=S | 34.0 ± 0.6 | 3.2 ± 0.6 | [1,3] hydrogen shift |
| [O-]C1=C(Cl)C(=C=[SH+])S1 | 42.4 ± 0.6 | 30.1 ± 0.6 |  |
| O=C=S.S=CC#CCl | 46.7 ± 0.6 | 2.4 ± 0.6 |  |
| O=C1SC(S)=C=C1Cl | 50.3 ± 2.1 | 16.5 ± 0.6 |  |

**C1=CCC=C1.O=C1C=C(S)C(=O)O1**

| product | barrier (kcal/mol) | reaction energy (kcal/mol) | kind |
|---|---|---|---|
| O=C1OC(=O)[C@]2(S)[C@@H]3C=C[C@@H](C3)[C@H]12 | 13.9 ± 0.9 | -25.7 ± 0.9 | [4+2] cycloaddition |
| O=C1OC(=O)[C@@H]([C@@H]2C=CCC2)C1=S | 20.5 ± 0.9 | -14.1 ± 0.9 | addition |
| O=C1C=C(S)C(O)(C2C=CC=C2)O1 | 34.9 ± 0.9 | -6.6 ± 0.9 | addition |

**C=C(F)[C@@H](C(=O)SC)[C@H](N)O**

| product | barrier (kcal/mol) | reaction energy (kcal/mol) | kind |
|---|---|---|---|
| C=C(F)C(C=O)C(=O)SC.N | 46.7 ± 0.8 | 15.4 ± 0.8 | loss of ammonia |
| C=C(F)C(C=N)C(=O)SC.O | 65.3 ± 0.8 | 16.3 ± 0.8 | loss of water |

**CC(=O)C1=CC(=O)OC1=O.F**

| product | barrier (kcal/mol) | reaction energy (kcal/mol) | kind |
|---|---|---|---|
| C/C(O)=C1\C(=O)OC(=O)C1F | 22.9 ± 0.8 | -4.0 ± 0.8 | addition |
| CC(=O)C1=CC(=O)OC1(O)F | 37.3 ± 0.8 | -2.7 ± 0.8 | addition |
| CC(=O)C1=CC(O)(F)OC1=O | 37.9 ± 0.8 | -2.9 ± 0.8 | addition |
| CC(=O)/C(=C/C(=O)O)C(=O)F | 39.5 ± 0.8 | -2.1 ± 0.8 |  |
| CC(=O)[C@@H]1C(=O)OC(=O)[C@H]1F | 52.4 ± 0.8 | -5.7 ± 0.8 | addition |
| CC(=O)C1(F)CC(=O)OC1=O | 55.0 ± 0.8 | -7.5 ± 0.8 | addition |

**C#[N+][O-].C=C(C)C1=CC(=O)OC1=O**

| product | barrier (kcal/mol) | reaction energy (kcal/mol) | kind |
|---|---|---|---|
| CC1(C2=CC(=O)OC2=O)CC=NO1 | 12.7 ± 0.9 | -43.8 ± 0.9 | [3+2] cycloaddition |
| C=C(C)C1=CC(=O)OC12OC=NO2 | 18.9 ± 0.9 | -27.8 ± 0.9 | [3+2] cycloaddition |
| C=C(C)C1=CC2(OC=NO2)OC1=O | 19.0 ± 0.9 | -27.2 ± 0.9 | [3+2] cycloaddition |

**CN(C)C1=CC(=O)OC1=O.NN**

| product | barrier (kcal/mol) | reaction energy (kcal/mol) | kind |
|---|---|---|---|
| CN(C)C1=CC(O)(NN)OC1=O | 34.0 ± 0.9 | -3.6 ± 0.8 | addition |
| CN(C)C1(NN)CC(=O)OC1=O | 45.6 ± 0.9 | -10.8 ± 0.8 | addition |
| CN(C)[C@@H]1C(=O)OC(=O)[C@H]1NN | 54.5 ± 0.8 | -5.2 ± 0.8 | addition |
| CN(C)C1(NN)C=C(O)OC1=O | 73.7 ± 0.8 | 10.8 ± 0.9 | addition |

**CCC1=CC(=O)OC1=O.O=CO**

| product | barrier (kcal/mol) | reaction energy (kcal/mol) | kind |
|---|---|---|---|
| CCC1(OC=O)CC(=O)OC1=O | 34.6 ± 0.5 | -9.5 ± 0.5 | addition |
| CC[C@@H]1C(=O)OC(=O)[C@H]1OC=O | 41.0 ± 0.5 | -6.0 ± 0.5 | addition |

**CC#CC#C[C@@]1(F)O[C@@H]1N**

| product | barrier (kcal/mol) | reaction energy (kcal/mol) | kind |
|---|---|---|---|
| CC#CC#CC(O)(F)C=N | 19.2 ± 0.7 | -12.8 ± 0.7 |  |
| CC#CC#CC(F)C(N)=O | 57.2 ± 2.1 | -31.9 ± 0.7 |  |
| CC#CC=C=C(F)C(N)=O | 78.2 ± 0.7 | -28.4 ± 0.7 |  |